Lowest calculated barriers found (electronic energies, gas phase; relative to separate molecules; closed-shell steps only; machine-learned potential)

reaction, barrier, reaction energy (kcal/mol)
C1CPCNN1.CS/C=C(\N)Cl>>CS[C@H]1CCNNCP[C@]1(N)Cl  84.4 ± 1.0  -11.2 ± 0.8
C=C1OC=C1C.CP(C)CON>>CC1=COC1(C)CP(C)CON  58.1 ± 2.3  -27.8 ± 0.8